Computed reactions and barriers (electronic energies, gas phase; relative to separate molecules; ±0.6 kcal/mol)

reactant: CC(/C=[CH:1]/O)=[O:2].CN(C)[CH:4]=[CH2:3]
product: CC1=C[C@@H:1](O)[C@H:4](N(C)C)[CH2:3][O:2]1
bonds: formed C1–C4, O2–C3
reaction energy: -17 kcal/mol
barrier: 31 kcal/mol

reactant: CC(=O)/C=C/[OH:1].CN([CH:3]=[CH2:2])[CH3:4]
product: CC(=O)/C=C/[O:1][CH2:4]N(C)[CH2:3][CH3:2]
bonds: broken O1–H5, C4–H6; formed O1–C4, H5–C2, C3–H6
reaction energy: -15 kcal/mol
barrier: 83 kcal/mol

reactant: CC(=O)[NH:2]/C=[CH:1]/O.CN(C)[CH:4]=[CH2:3]
product: CC(=O)/[N:2]=C/[C@@H:1](O)[C@@H:4](N(C)C)[CH3:3]
bonds: broken N2–H5; formed C1–C4, H5–C3
reaction energy: -16 kcal/mol
barrier: 21 kcal/mol

reactant: CO/[CH:1]=C/[OH:2].C[C:3](O)=[O:4]
product: CO[CH:1](C=[O:2])[C:3](C)(O)[OH:4]
bonds: broken O2–H5; formed C1–C3, H5–O4
reaction energy: -9 kcal/mol
barrier: 24 kcal/mol

reactant: CC(/C=[CH:1]/O)=[CH2:2].C[C:3](O)=[O:4]
product: CC1=C[C@H:1](O)[O:4][C@@:3](C)(O)[CH2:2]1
bonds: formed C1–O4, C2–C3
reaction energy: -12 kcal/mol
barrier: 34 kcal/mol

reactant: CC(/C=[CH:1]/O)=[CH2:2].O=C(O)[CH3:3]
product: C/C(=C/[CH2:1]O)[CH2:2][CH2:3]C(=O)O
bonds: broken C3–H4; formed C1–H4, C2–C3
reaction energy: -14 kcal/mol
barrier: 59 kcal/mol